Calculated relative energies of isomers, kcal/mol (gas phase, electronic energies; best shapes found; machine-learned potential)

C=CP1CC1[SiH2]CC < C=C/P=C\C[SiH2]CC ≈ C/C=P\C=C\[SiH2]CC ≈ C=C([SiH2]CC)/P=C\C < C/C=P/C/C=[SiH]\CC
0, 3 ± 1, 3 ± 1, 3 ± 1, 24 ± 1

CB(O)CCC(C)(C)C=O ≈ CCC(C)(C)C(=O)B(C)O < CCC(C)(C)C1(O)OB1C
0, 0, 28 ± 1

C=CC1=NP(C)CN=N1 < CCC1=NN=CP2CN12 < CCC1=NCP=CN=N1 < C/C=C1/N=NCP2CN12 < C/C=C1/[N-]NC=P2=[N+]1C2
0, 12 ± 1, 15 ± 1, 19 ± 1, 26 ± 1

O=C=C1C=CC=N1 < O=CC1=NC=C=C1 < O=CC1=C=CC=N1 < O=CC1=NCC#C1
0, 74 ± 2, 76 ± 2, 93 ± 2

C=CC/N=C(\C=C\CC)OC ≈ C=CC/N=C(\CC(=C)C)OC < C=CC/N=C(\C/C=C/C)OC ≈ C/C=C/N=C(\CC1CC1)OC < C=CCC/C(=N\CC=C)OC < C=CC/N=C(\CC1CC1)OC
0, 0, 2 ± 1, 2 ± 1, 3 ± 1, 9 ± 1

CO/C(C)=N/CB(O)O ≈ C/N=C(\CB(O)O)OC < C=C(NCB(O)O)OC
0, 0, 14 ± 1

CC1=C(F)OCC1(C)C#N < C=C(C)N=C=C(C)C(=O)F < CC1=C(F)OCC2(C)N=C12
0, 7 ± 1, 44 ± 1

CO/C(=C/C#N)NCC(C)(C)C < CO/C(CC#N)=N\CC(C)(C)C ≈ CO/C(=C\C#N)NCC(C)(C)C
0, 4 ± 1, 4 ± 1

CNC1(OC)CCC(=O)O1 < C/N=C(\CCC(=O)O)OC < C=N[C@]1(OC)CC[C@@H](O)O1 < C/N=C(\CC=C(O)O)OC
0, 1 ± 1, 24 ± 1, 27 ± 1

O=c1oc(Br)cnc1S ≈ O=c1oc(Br)c[nH]c1=S < O=C(Br)C/N=C1/SC1=O < O=C=C([S-])/[NH+]=C\C(=O)Br < O=C1OC(Br)[C]NC1=S
0, 0, 24 ± 1, 38 ± 2, 40 ± 1